Calculated reactions (electronic energies, gas phase; machine-learned potential)

reactant: CC(C)C(Cl)CC[O-]
product: CC(C)=CCCO.[Cl-]
barrier: 0.34 ± 0.02 eV

reactant: CC(C)C(Cl)CC[O-]
product: CC(C)[C-](Cl)CCO
barrier: 0.76 ± 0.03 eV

reactant: CC(C)C(Cl)CC[O-]
product: C[C-](C)C(Cl)CCO
barrier: 0.89 ± 0.02 eV

reactant: CC(C)C(Cl)CC[O-]
product: C=CC(C)C.C=O.[Cl-]
barrier: 0.98 ± 0.02 eV

reactant: CC(C)C(Cl)CC[O-]
product: CC(C)/C=C/CO.[Cl-]
barrier: 1.41 ± 0.02 eV

reactant: CC(C)C(Cl)CC[O-]
product: CC(C)C(Cl)C[CH-]O
barrier: 2.60 ± 0.02 eV

reactant: CC(C)C(Cl)CC[O-]
product: C1CO1.CC(C)[CH-]Cl
barrier: 2.86 ± 0.03 eV

reactant: CC(C)C(Cl)CC[O-]
product: C[C@@H]1OCC[C@H]1Cl.[CH3-]
barrier: 2.99 ± 0.02 eV

reactant: Cc1ccc(C(Cl)CC[O-])cc1
product: Cc1ccc(C2CCO2)cc1.[Cl-]
barrier: 0.56 ± 0.04 eV

reactant: Cc1ccc(C(Cl)CC[O-])cc1
product: Cc1ccc([C-](Cl)CCO)cc1
barrier: 0.61 ± 0.04 eV

reactant: Cc1ccc(C(Cl)CC[O-])cc1
product: Cc1ccc(/C=C/CO)cc1.[Cl-]
barrier: 1.51 ± 0.04 eV

reactant: Cc1ccc(C(Cl)CC[O-])cc1
product: Cc1ccc(/C=C\CO)cc1.[Cl-]
barrier: 1.72 ± 0.04 eV

reactant: Cc1ccc(C(Cl)CC[O-])cc1
product: Cc1ccc(OCC[CH-]Cl)cc1
barrier: 2.03 ± 0.04 eV

reactant: Cc1ccc(C(Cl)CC[O-])cc1
product: Cc1ccc(C(Cl)C[CH-]O)cc1
barrier: 2.67 ± 0.04 eV

reactant: [O-]CCC(Cl)c1ccc(F)cc1
product: FC1=CC2OCCC=C2C=C1.[Cl-]
barrier: 0.55 ± 0.04 eV

reactant: [O-]CCC(Cl)c1ccc(F)cc1
product: Fc1ccc(C2CCO2)cc1.[Cl-]
barrier: 0.56 ± 0.04 eV

reactant: [O-]CCC(Cl)c1ccc(F)cc1
product: OCC[C-](Cl)c1ccc(F)cc1
barrier: 0.63 ± 0.04 eV

reactant: [O-]CCC(Cl)c1ccc(F)cc1
product: C=Cc1ccc(F)cc1.C=O.[Cl-]
barrier: 0.71 ± 0.04 eV

reactant: [O-]CCC(Cl)c1ccc(F)cc1
product: OC/C=C\c1ccc(F)cc1.[Cl-]
barrier: 1.45 ± 0.04 eV

reactant: [O-]CCC(Cl)c1ccc(F)cc1
product: OC/C=C/c1ccc(F)cc1.[Cl-]
barrier: 1.78 ± 0.04 eV

reactant: [O-]CCC(Cl)Cl
product: OCC[C-](Cl)Cl
barrier: 0.47 ± 0.02 eV

reactant: [O-]CCC(Cl)Cl
product: C=CCl.C=O.[Cl-]
barrier: 0.62 ± 0.02 eV

reactant: [O-]CCC(Cl)Cl
product: ClC1CCO1.[Cl-]
barrier: 0.71 ± 0.02 eV

reactant: [O-]CCC(Cl)Cl
product: OC/C=C/Cl.[Cl-]
barrier: 1.35 ± 0.02 eV

reactant: [O-]CCC(Cl)Cl
product: OC/C=C\Cl.[Cl-]
barrier: 1.45 ± 0.02 eV

reactant: [O-]CCC(Cl)Cl
product: O[CH-]CC(Cl)Cl
barrier: 2.57 ± 0.02 eV

reactant: C#CC(Cl)CC[O-]
product: [CH-]=C=C(Cl)CCO
barrier: 0.26 ± 0.02 eV

reactant: C#CC(Cl)CC[O-]
product: [CH-]=C1OCCC1Cl
barrier: 0.43 ± 0.02 eV

reactant: C#CC(Cl)CC[O-]
product: C#CC1CCO1.[Cl-]
barrier: 0.48 ± 0.02 eV

reactant: C#CC(Cl)CC[O-]
product: ClC1[C-]=COCC1
barrier: 0.51 ± 0.02 eV

reactant: C[Si](C)(C)C(Cl)CC[O-]
product: C[Si](C)(C)C1CCO1.[Cl-]
barrier: 0.39 ± 0.03 eV

reactant: C[Si](C)(C)C(Cl)CC[O-]
product: [CH2-][Si](C)(C)C(Cl)CCO
barrier: 0.61 ± 0.03 eV

reactant: C[Si](C)(C)C(Cl)CC[O-]
product: C=C[Si](C)(C)C.C=O.[Cl-]
barrier: 1.02 ± 0.03 eV

reactant: [O-]CCC(Cl)c1ccco1
product: OCCC(Cl)c1[c-]cco1
barrier: 0.30 ± 0.03 eV

reactant: [O-]CCC(Cl)c1ccco1
product: OCC[C-](Cl)c1ccco1
barrier: 0.49 ± 0.03 eV

reactant: [O-]CCC(Cl)c1ccco1
product: C=Cc1ccco1.C=O.[Cl-]
barrier: 0.54 ± 0.03 eV

reactant: [O-]CCC(Cl)CF
product: OCC/C=C\F.[Cl-]
barrier: 0.53 ± 0.02 eV

reactant: [O-]CCC(Cl)CF
product: OCC[C-](Cl)CF
barrier: 0.58 ± 0.02 eV

reactant: [O-]CCC(Cl)CF
product: ClC1CCOC1.[F-]
barrier: 0.68 ± 0.02 eV

reactant: [O-]CCC(Cl)CF
product: C=CCF.C=O.[Cl-]
barrier: 0.69 ± 0.02 eV

reactant: [O-]CCC(Cl)CF
product: OCCC(Cl)[CH-]F
barrier: 0.85 ± 0.02 eV

reactant: [O-]CCC(Cl)CF
product: OCC/C=C/F.[Cl-]
barrier: 0.85 ± 0.02 eV

reactant: [O-]CCC(Cl)CF
product: OC/C=C/CF.[Cl-]
barrier: 1.67 ± 0.02 eV

reactant: [O-]CCC(Cl)CF
product: O[CH-]CC(Cl)CF
barrier: 2.65 ± 0.02 eV

reactant: [O-]CCC(Cl)C1CCC1
product: OCCC=C1CCC1.[Cl-]
barrier: 0.33 ± 0.03 eV

reactant: [O-]CCC(Cl)C1CCC1
product: OCC[C-](Cl)C1CCC1
barrier: 0.74 ± 0.03 eV

reactant: [O-]CCC(Cl)C1CCC1
product: OC/C=C/C1CCC1.[Cl-]
barrier: 1.43 ± 0.03 eV

reactant: [O-]CCC(Cl)C1CCC1
product: [CH2-]C[C@@H]1COCC[C@@H]1Cl
barrier: 2.10 ± 0.03 eV

reactant: [O-]CCC(Cl)C1CCC1
product: [CH2-]C[C@@H]1COCC[C@H]1Cl
barrier: 2.15 ± 0.03 eV

reactant: [O-]CCC(Cl)Cc1ccccc1
product: OCC/C=C/c1ccccc1.[Cl-]
barrier: 0.30 ± 0.04 eV

reactant: [O-]CCC(Cl)Cc1ccccc1
product: OCC/C=C\c1ccccc1.[Cl-]
barrier: 0.39 ± 0.04 eV

reactant: [O-]CCC(Cl)Cc1ccccc1
product: OCC[C-](Cl)Cc1ccccc1
barrier: 0.86 ± 0.04 eV

reactant: [O-]CCC(Cl)Cc1ccccc1
product: OC/C=C/Cc1ccccc1.[Cl-]
barrier: 1.57 ± 0.04 eV

reactant: [O-]CCC(Cl)Cc1ccccc1
product: OC/C=C\Cc1ccccc1.[Cl-]
barrier: 1.79 ± 0.04 eV

reactant: [O-]CCC(Cl)Cc1ccccc1
product: O[CH-]CC(Cl)Cc1ccccc1
barrier: 2.66 ± 0.04 eV

reactant: [O-]CCC(Cl)Cc1ccccc1
product: C1CO1.Cl[CH-]Cc1ccccc1
barrier: 2.95 ± 0.04 eV

reactant: [O-]CCC(Cl)Cc1ccccc1
product: Cl[CH-]CCOCc1ccccc1
barrier: 3.58 ± 0.04 eV

reactant: CC(C)(C)C(Cl)CC[O-]
product: CC(C)(C)C1CCO1.[Cl-]
barrier: 0.58 ± 0.03 eV

reactant: CC(C)(C)C(Cl)CC[O-]
product: CC(C)(C)[C-](Cl)CCO
barrier: 0.63 ± 0.03 eV

reactant: CC(C)(C)C(Cl)CC[O-]
product: CC(C)(C)/C=C/CO.[Cl-]
barrier: 1.27 ± 0.03 eV

reactant: CC(C)(C)C(Cl)CC[O-]
product: C1CO1.CC(C)(C)[CH-]Cl
barrier: 2.64 ± 0.03 eV

reactant: CC(C)(C)C(Cl)CC[O-]
product: CC(C)(C)C(Cl)C[CH-]O
barrier: 2.65 ± 0.03 eV

reactant: C#CCC(Cl)CC[O-]
product: C#C/C=C/CCO.[Cl-]
barrier: 0.26 ± 0.02 eV

reactant: C#CCC(Cl)CC[O-]
product: ClC1C[C-]=COCC1
barrier: 0.52 ± 0.03 eV

reactant: C#CCC(Cl)CC[O-]
product: C#CCC1CCO1.[Cl-]
barrier: 0.56 ± 0.02 eV

reactant: C#CCC(Cl)CC[O-]
product: [CH-]=C1CC(Cl)CCO1
barrier: 0.64 ± 0.02 eV

reactant: C#CCC(Cl)CC[O-]
product: C#CC[C-](Cl)CCO
barrier: 0.75 ± 0.03 eV

reactant: C#CCC(Cl)CC[O-]
product: C#CCC=C.C=O.[Cl-]
barrier: 0.78 ± 0.02 eV